Computed reactant, transition state and product (gas phase, electronic energies; from a machine-learned potential, ±0.02 eV)

CNC1(O)CNC1 → CN.O=C1CNC1 (loss of methylamine)

Start (Å)
C 0.84 -1.69 0.82
N 0.52 -0.97 -0.40
C -0.55 -0.01 -0.26
O -1.76 -0.69 -0.09
C -0.48 1.08 -1.35
N -0.04 2.09 -0.34
C -0.38 1.14 0.76
H -0.04 -2.21 1.18
H 1.61 -2.43 0.60
H 1.21 -1.05 1.63
H 1.34 -0.52 -0.78
H -1.75 -1.42 -0.72
H 0.22 0.90 -2.17
H -1.46 1.33 -1.75
H 0.96 2.22 -0.38
H -1.33 1.41 1.23
H 0.38 1.01 1.52

Saddle point (Å), 1.69 eV above the start
C 1.01 -1.48 0.78
N 0.30 -1.08 -0.43
C -0.82 0.00 -0.33
O -1.85 -0.83 -0.48
C -0.52 1.20 -1.26
N -0.03 2.01 -0.10
C -0.63 1.00 0.83
H 0.28 -1.67 1.56
H 1.57 -2.39 0.60
H 1.70 -0.70 1.11
H 0.92 -0.95 -1.22
H -0.74 -1.63 -0.64
H 0.20 1.07 -2.08
H -1.44 1.61 -1.65
H 0.98 1.95 -0.05
H -1.61 1.34 1.17
H -0.02 0.73 1.69

Product (Å), 0.23 eV from the start
C 1.48 -1.68 0.80
N 1.04 -1.08 -0.46
C -1.63 0.35 -0.29
O -2.25 -0.68 -0.37
C -1.04 1.33 -1.29
N -0.39 2.06 -0.16
C -1.04 1.16 0.85
H 0.66 -1.63 1.52
H 1.80 -2.72 0.72
H 2.31 -1.10 1.21
H 1.77 -1.18 -1.16
H 0.25 -1.59 -0.82
H -0.36 0.89 -2.02
H -1.79 1.94 -1.81
H 0.60 1.86 -0.17
H -1.78 1.68 1.46
H -0.35 0.60 1.49

Bond lengths, start to saddle to product (Å; atoms in order): N2–C3 1.44, 1.56, 3.04; O4–H12 0.96, 1.38, 2.69; N2–H12 2.34, 1.20, 1.01


COC1=CC(=S)C1(C)C → COC(C=C=S)=C(C)C (ring opening)

Start (Å)
C -0.77 -0.05 -2.79
O -0.23 0.58 -1.63
C -0.19 -0.20 -0.56
C -0.54 -1.48 -0.27
C -0.09 -1.31 1.10
S -0.02 -2.20 2.45
C 0.32 0.16 0.81
C 1.81 0.43 0.91
C -0.50 1.20 1.56
H -0.74 0.69 -3.58
H -1.79 -0.36 -2.60
H -0.16 -0.91 -3.06
H -0.97 -2.32 -0.80
H 2.05 1.41 0.50
H 2.12 0.41 1.96
H 2.38 -0.33 0.37
H -1.57 0.99 1.47
H -0.24 1.17 2.62
H -0.31 2.20 1.18

Saddle point (Å), 1.34 eV above the start
C -0.11 -0.72 -2.75
O 0.20 0.21 -1.71
C -0.31 -0.06 -0.51
C -1.04 -1.22 -0.14
C -0.37 -1.45 1.01
S 0.25 -2.23 2.25
C 0.19 0.58 0.64
C 1.59 1.11 0.65
C -0.68 1.09 1.75
H 0.47 -0.41 -3.61
H -1.17 -0.69 -2.98
H 0.18 -1.73 -2.45
H -1.80 -1.81 -0.64
H 1.61 2.20 0.65
H 2.08 0.77 1.57
H 2.17 0.75 -0.20
H -1.71 0.76 1.65
H -0.30 0.74 2.72
H -0.66 2.18 1.77

Product (Å), 0.55 eV from the start
C 0.11 -1.10 -2.52
O 0.47 -0.09 -1.60
C -0.10 -0.12 -0.34
C -1.06 -1.21 -0.06
C -0.94 -1.94 1.03
S -0.79 -2.77 2.33
C 0.27 0.82 0.55
C 1.32 1.83 0.20
C -0.32 0.93 1.91
H 0.78 -0.98 -3.37
H -0.92 -0.99 -2.87
H 0.25 -2.10 -2.10
H -1.85 -1.44 -0.75
H 0.88 2.83 0.15
H 2.07 1.87 0.99
H 1.81 1.62 -0.74
H -1.28 0.41 2.00
H 0.35 0.53 2.68
H -0.48 1.98 2.16

Changing bonds at start, saddle and product (Å; atoms numbered as listed): C5–C7 1.55, 2.14, 3.05


C=C(C)/C(N)=C/SC → CSC1CC(C)=C1N (ring closure (ring of 4))

Start (Å)
C -0.93 -1.41 1.93
C -0.14 -1.29 0.86
C 0.35 -2.48 0.08
C 0.29 0.05 0.39
N 1.61 0.14 -0.02
C -0.58 1.07 0.30
S -0.08 2.69 -0.15
C -0.49 2.70 -1.92
H -1.24 -0.55 2.49
H -1.27 -2.39 2.25
H 1.44 -2.59 0.15
H 0.12 -2.36 -0.98
H -0.11 -3.39 0.44
H 2.27 -0.40 0.52
H 1.91 1.10 -0.17
H -1.63 0.90 0.52
H -1.56 2.58 -2.05
H 0.04 1.92 -2.44
H -0.19 3.67 -2.30

Saddle point (Å), 1.65 eV above the start
C -0.85 -0.84 1.35
C 0.31 -1.32 0.68
C 0.84 -2.72 0.67
C 0.74 -0.24 -0.04
N 1.99 0.00 -0.62
C -0.40 0.62 -0.12
S -0.21 2.37 -0.09
C -1.46 2.87 -1.29
H -0.76 -0.04 2.08
H -1.71 -1.49 1.50
H 1.54 -2.90 1.49
H 1.34 -2.95 -0.26
H 0.01 -3.43 0.81
H 2.77 -0.17 -0.02
H 2.05 0.92 -1.05
H -1.27 0.29 -0.66
H -2.43 2.48 -1.00
H -1.19 2.54 -2.28
H -1.50 3.96 -1.27

Product (Å), 0.32 eV from the start
C -0.88 -0.50 0.59
C 0.43 -1.25 0.46
C 0.96 -2.44 1.16
C 0.88 -0.44 -0.52
N 1.99 -0.37 -1.34
C -0.35 0.42 -0.56
S -0.03 2.15 -0.16
C -1.70 2.79 -0.37
H -1.04 0.03 1.53
H -1.79 -1.05 0.33
H 0.90 -2.32 2.25
H 2.01 -2.61 0.90
H 0.41 -3.34 0.90
H 2.80 -0.86 -1.00
H 2.23 0.57 -1.61
H -0.92 0.37 -1.48
H -2.38 2.31 0.32
H -2.04 2.64 -1.39
H -1.67 3.85 -0.16

Changing bonds at start, saddle and product (Å; atoms numbered as listed): C1–C6 2.99, 2.13, 1.56